Partners for N#Cc1ccc[nH]1: lowest computed barriers found (gas phase, electronic energies; reactants and products apart; closed-shell steps only; ±0.6 kcal/mol)

formonitrile oxide: c1c[nH]c(-c2ncno2)c1, barrier 10.8 kcal/mol, ΔE -56.9 kcal/mol
borane: B[C@H]1C=CN[C@@H]1C#N, barrier 12.8 kcal/mol, ΔE -3.8 kcal/mol
methylborane: CBn1cccc1C#N.[H][H], barrier 16.8 kcal/mol, ΔE -23.6 kcal/mol
hydrogen bromide: N=C(Br)c1ccc[nH]1, barrier 21.0 kcal/mol, ΔE -9.7 kcal/mol
vinyl alcohol: N=C(CC=O)c1ccc[nH]1, barrier 23.7 kcal/mol, ΔE -18.6 kcal/mol
hydrogen chloride: N=C(Cl)c1ccc[nH]1, barrier 26.6 kcal/mol, ΔE -6.2 kcal/mol
phosphaethene: CPC1C=NC(C#N)=C1, barrier 31.1 kcal/mol, ΔE -12.6 kcal/mol
2-methoxybutadiene: COC1=CC[C@H]2C=CN[C@@]2(C#N)C1, barrier 36.2 kcal/mol, ΔE -14.3 kcal/mol
aniline: N=C1C=CC=CC1C(=N)c1ccc[nH]1, barrier 39.6 kcal/mol, ΔE 15.2 kcal/mol
pyrrole: N#C[C@]12C=C[C@H](N1)[C@H]1C=CN[C@H]12, barrier 43.6 kcal/mol, ΔE 22.4 kcal/mol
hydrogen sulfide: N=C(S)c1ccc[nH]1, barrier 43.7 kcal/mol, ΔE -10.3 kcal/mol
methanethiol: CS[C@H]1C=C[C@H](C#N)N1, barrier 43.8 kcal/mol, ΔE 7.9 kcal/mol
water: N=C(O)c1ccc[nH]1, barrier 53.6 kcal/mol, ΔE -10.1 kcal/mol
dimethylamine: CN(C)C1CC=C(C#N)N1, barrier 58.9 kcal/mol, ΔE 2.3 kcal/mol